Calculated barriers (gas phase, electronic energies; closed-shell steps only)

CCC(=O)CC(F)OC

| product | barrier (eV) |
|---|---|
| CCC(=O)/C=C/OC.F | 2.20 ± 0.03 |
| CC/C(O)=C\C(F)OC | 2.94 ± 0.03 |
| CC/C(O)=C/C(F)OC | 3.03 ± 0.03 |
| C=C(F)OC.CCC=O | 3.43 ± 0.03 |
| CC=C=O.COC(C)F | 3.82 ± 0.03 |
| CC.COC(F)C=C=O | 3.89 ± 0.03 |
| C.CCC(=O)CC(=O)F | 4.35 ± 0.03 |


CCOCC(C)SC

| product | barrier (eV) |
|---|---|
| C/C=C\OCC.CS | 2.97 ± 0.03 |
| C=CCOCC.CS | 3.23 ± 0.03 |
| CCOCCCSC | 4.32 ± 0.02 |


S=C=C1C[SiH2]C2CN12

| product | barrier (eV) |
|---|---|
| C=C[SiH2]CC1=NC1=S | 2.05 ± 0.09 |
| S=CC1=NCC=[SiH]C1 | 2.18 ± 0.03 |


CC1(C)CBCOC1

| product | barrier (eV) |
|---|---|
| CC(C)(C)CBC=O | 3.20 ± 0.02 |
| CCC1(C)CBCO1 | 4.30 ± 0.03 |
| CC12CC[BH-](C1)[OH+]C2 | 4.33 ± 0.09 |


CC1O/C1=C(CN)\N=C/O

| product | barrier (eV) |
|---|---|
| C[C@H]1O[C@@H]1/C(CN)=N\C=O | 1.61 ± 0.03 |
| C=CC(=O)C(CN)/N=C\O | 3.51 ± 0.09 |


COOC=O

| product | barrier (eV) |
|---|---|
| C=O.O=CO | 1.64 ± 0.01 |